Isomers, calculated energies in kJ/mol (electronic energies, gas phase; best shapes found; machine-learned potential, ±2 kJ/mol)

CC(N)(C=O)/N=C/F  0
CC(=N)[C@@H]1ON[C@H]1F  210
C[C@]1(N)[C@@H]2ON1[C@H]2F  349

N#CC1(N)CCC[SiH2]O1  0
N#C[C@]1(N)CC[C@H]([SiH3])O1  183
N#CC(N)(O)C/C=C/[SiH3]  204
N#CC(=N)CCC(O)[SiH3]  223
N[C@@]12[C]N[SiH2][C@@H](CC1)O2  257

COC(CCl)C(C)=O  0
COC(CCl)CC=O  19
CO/C(=C\CO)CCl  66
CO[C@H](CCl)[C@@H]1CO1  117

C=C(C)/C(F)=C(/C)F  0
CC#CC(C)(F)CF  53
CC(F)=C=C(C)CF  64